Calculated barriers for different R in [R]CO with nitrone (addition) (electronic energies, gas phase; relative to separate molecules; lowest routes found; machine-learned potential, ±3 kJ/mol)

R = difluoromethyl: C=[N+](C)[O-].OCC(F)F → CN(O)COCC(F)F

barrier relative to R = H, reaction energy (kJ/mol)
- chloromethyl  -10  -52
- 2-oxopropyl  -8  -48
- difluoromethyl  -7  -53
- silyl  -7  -69
- isopropyl  -2  -61
- H  0  -61
- methyl  1  -62
- phenoxy  3  -53
- allyl  4  -59
- carboxymethyl  7  -61
- methoxymethyl  11  -58
(R = H: 98 kJ/mol)